Isomers, calculated energies in kcal/mol (gas phase, electronic energies; best shapes found)

C=C(CN)C1COC1=O  0.0
NCC1=C(CO)C(=O)C1  12.9 ± 0.6
C=C(CN)C(=C=O)CO  13.2 ± 0.6

C=C1[BH2-][N+](C)=C(C)CC[SiH2]1  0.0
C=C1CC[SiH2]C2(C)[BH2-][N+]12C  14.4 ± 0.7
BC1(C)[SiH2]CCC(=C)N1C  19.4 ± 0.7
BC1(C)[SiH2]CC=C([CH2-])[NH+]1C  74.0 ± 0.7

NC/C(Br)=N\C=O  0.0
N/C=C(Br)\N=C/O  0.2 ± 0.5
N=CC(Br)/N=C\O  3.0 ± 0.5
N[C@H]1[C@@H](Br)N1C=O  13.1 ± 0.5
O/C=N\C1(Br)CN1  15.4 ± 0.5

CC(=N/S)/C(C)=C/N  0.0
CC1=NSC1(C)CN  0.1 ± 2.1
CC1=[N+]([S-])[C@H](N)[C@@H]1C  3.8 ± 2.1
C=C(C)/C(C)=N\SN  3.8 ± 2.1
C/C(CN)=C(\C)N=S  17.9 ± 2.1